Ring closure (ring of 5), calculated barrier and reaction energy (electronic energies, gas phase; closed-shell steps only)

barrier, reaction energy in kcal/mol
CC(C)CN(C#[NH+])[N+](=O)[O-] | CC(C)C[N+]1=C=[NH+]ON1[O-] | 44.8 ± 0.7 | 44.2 ± 0.7
C=C(F)S/C(Br)=C/N | NC1CC(F)=[S+][C-]1Br | 57.7 ± 0.6 | 29.6 ± 2.1
CN(C(=S)CN)C(=S)CN | CN1C(=S)C[NH2+]C1([S-])CN | 3.7 ± 0.7 | -8.7 ± 0.7
CC(N)CC(=C=O)N1CC1 | CC1CC(N2CC2)=C([O-])[NH2+]1 | 2.8 ± 0.7 | 1.0 ± 0.7
C#CP(C=C)CC | CCP1=C=CCC=1 | 58.2 ± 2.1 | 44.5 ± 2.1
C=C=CSC(=C)CF | C=C1[CH-][S+]=C(CF)C1 | 31.4 ± 0.6 | -4.8 ± 0.6
C=C1NC=C(C)OC1=C | C=C1OC2(C)C=[NH+][C-]1C2 | 73.0 ± 0.7 | 55.0 ± 0.6